Calculated start, saddle point and product (electronic energies, gas phase; ±2 kJ/mol)

BrC1=C(Br)OCC1 → O=C(Br)C1(Br)CC1 ([1,3] shift of a group)

Reactant (Å):
Br -0.897 -0.870 -2.641
C -0.191 -0.311 -1.016
C 1.076 0.023 -0.766
Br 2.525 0.062 -1.916
O 1.340 0.351 0.525
C 0.041 0.469 1.165
C -0.963 -0.273 0.272
H 0.137 0.059 2.165
H -0.195 1.531 1.219
H -1.902 0.270 0.185
H -1.181 -1.282 0.625

Transition state (Å), 208 kJ/mol above it:
Br -0.818 -0.311 -2.582
C -0.076 -0.187 -0.875
C 1.275 0.083 -0.608
Br 2.550 -0.348 -1.979
O 1.695 0.464 0.483
C -0.499 0.603 1.209
C -0.921 -0.483 0.336
H 0.016 0.443 2.143
H -0.710 1.617 0.903
H -1.966 -0.373 0.042
H -0.759 -1.478 0.746

Product (Å), at -18 kJ/mol:
Br -0.670 0.429 -2.261
C -0.010 0.106 -0.510
C 1.449 -0.143 -0.309
Br 2.488 -0.618 -1.872
O 1.965 -0.115 0.760
C -0.710 0.802 0.631
C -0.901 -0.666 0.442
H -0.077 1.128 1.440
H -1.517 1.458 0.346
H -1.833 -1.015 0.026
H -0.395 -1.335 1.122

Changing bonds at start, saddle and product (Å; atoms numbered as listed): O5–C6 1.45, 2.31, 2.83; C2–C6 2.33, 2.27, 1.51


C=CC(C)OC(N)=O → C/C=C/COC(N)=O ([3,3] sigmatropic shift)

Reactant (Å):
C -0.284 1.742 1.718
C 0.247 1.394 0.549
C -0.391 0.412 -0.380
C -0.539 0.950 -1.785
O 0.457 -0.757 -0.489
C 0.297 -1.675 0.488
N 1.265 -2.628 0.390
O -0.564 -1.648 1.333
H 0.194 2.462 2.365
H -1.211 1.299 2.057
H 1.189 1.820 0.218
H -1.351 0.093 0.024
H -0.976 0.196 -2.437
H 0.431 1.238 -2.187
H -1.185 1.825 -1.776
H 1.108 -3.469 0.909
H 1.794 -2.682 -0.460

Transition state (Å), 171 kJ/mol above it:
C -0.469 0.875 1.762
C -0.002 1.306 0.537
C -0.711 0.850 -0.567
C -0.279 1.081 -1.969
O -0.342 -1.127 -0.491
C 0.259 -1.433 0.582
N 1.454 -2.107 0.463
O -0.103 -1.096 1.748
H 0.094 1.039 2.668
H -1.517 0.655 1.882
H 1.027 1.618 0.420
H -1.758 0.623 -0.415
H -0.632 0.281 -2.614
H 0.804 1.149 -2.040
H -0.712 2.021 -2.319
H 1.778 -2.566 1.295
H 1.594 -2.595 -0.404

Product (Å), at +3 kJ/mol:
C -0.309 0.277 1.426
C 0.140 1.115 0.278
C -0.596 1.293 -0.820
C -0.181 2.124 -1.989
O -0.813 -1.973 0.091
C 0.177 -1.928 0.779
N 1.119 -2.909 0.854
O 0.524 -0.892 1.571
H -0.192 0.800 2.373
H -1.343 -0.035 1.301
H 1.120 1.574 0.355
H -1.558 0.794 -0.881
H -0.159 1.524 -2.899
H 0.805 2.555 -1.834
H -0.888 2.936 -2.159
H 1.784 -2.875 1.603
H 0.854 -3.802 0.488

Changing bonds at start, saddle and product (Å; atoms numbered as listed): C3–O5 1.45, 2.01, 3.40; C1–O8 3.42, 2.00, 1.44